Calculated reactions, lowest barriers found (gas phase, no zero-point energy; products apart; closed-shell steps only)

From OC(/C=C/C1CC1)C1CC1

| product | barrier (kcal/mol) | reaction energy (kcal/mol) |
|---|---|---|
| C=CC/C=C/C(O)C1CC1 | 62 ± 2 | -5 ± 1 |
| C=C(C)/C=C/C(O)C1CC1 | 71 ± 2 | -12 ± 1 |
| O=C(CCC1CC1)C1CC1 | 75 ± 1 | -18 ± 1 |
| C(/C=C/C1CC1)=C1CC1.O | 78 ± 1 | +19 ± 1 |